Loss of hydrogen fluoride, calculated (electronic energies, gas phase; products apart; closed-shell steps only; ±0.6 kcal/mol)

(reaction energy, barrier; kcal/mol)
C#C[C@H](C)[C@H](C)[C@@H](F)Cl>>C#CC(C)/C(C)=C\Cl.F  12.4  68.2
C=C(F)CC(Cl)SC>>C#CCC(Cl)SC.F  28.2  74.8
O[C@]1(CF)[C@@H](Cl)[C@H]1Cl>>F.O=C1C[C@H](Cl)[C@@H]1Cl  -6.8  61.2
C#CC(S)=C=C(C)F>>C#CC(=S)C#CC.F  7.3  44.2
N[C@H]1CC(O)(O)[C@H](F)CO1>>F.NC1CC(O)(O)C=CO1  10.7  73.3
CPC[C@H](F)[C@@H](O)N=O>>CPC/C=C(/O)N=O.F  4.1  58.7
CCC1=CCNCC1(O)F>>CCC1=CCNCC1=O.F  5.9  39.1
CO[C@](C)(N)[C@@](C)(O)F>>C=C(O)C(C)(N)OC.F  23.2  49.4
CC[C@](O)(F)[C@@](C)(O)F>>CCC(=O)C(C)(O)F.F  11.4  51.3
C=NN[C@]1(F)C[C@@]1(C)C(N)=O>>C=N/N=C1\CC1(C)C(N)=O.F  19.6  42.3
CO[C@](C)(N)[C@@](C)(O)F>>COC(C)(N)C(C)=O.F  12.1  45.1
CCO[C@]1(C)CC[C@@H]1F>>CCOC1(C)C=CC1.F  17.9  66.2
C[C@H]([C@@H](O)CCl)[C@]1(C)C[C@@H]1F>>C[C@H]([C@@H](O)CCl)C1(C)C=C1.F  37.9  81.5
C[C@]12OC[C@H](O1)O[C@@]2(C)F>>C=C1O[C@@H]2CO[C@@]1(C)O2.F  21.1  61.0
C[SiH2]CC(C)(F)OO>>C=C(C[SiH2]C)OO.F  21.7  68.8